Substituent effects on [R]C=O with formonitrile oxide (addition), calculated (gas phase, no zero-point energy; relative to separate molecules; lowest routes found; from a machine-learned potential)

R = cyano: C#[N+][O-].N#CC=O → N#CC(=O)/C=N\O

| R | barrier (kcal/mol) | reaction energy (kcal/mol) |
|---|---|---|
| fluoro | 36.0 ± 0.5 | -30.8 ± 0.4 |
| cyano | 33.4 ± 0.6 | -33.7 ± 0.5 |
| chloro | 34.3 ± 0.5 | -30.9 ± 0.4 |
| hydroxymethyl | 35.8 ± 0.6 | -35.8 ± 0.5 |
| H | 32.1 ± 2.1 | -37.2 ± 0.3 |
| chloromethyl | 33.9 ± 0.6 | -35.2 ± 0.5 |
| propynyl | 35.2 ± 0.6 | -36.6 ± 0.6 |
| 4-chlorophenyl | 36.0 ± 0.9 | -34.5 ± 0.8 |
| 2-furyl | 36.1 ± 0.7 | -32.3 ± 0.7 |